[1,2] hydrogen shift, calculated barrier and reaction energy (electronic energies, gas phase; closed-shell steps only)

(barrier, reaction energy; kcal/mol)
CC1CSC=C1F → C[C@@H]1CS[C][C@H]1F: 64 ± 1, 40 ± 1
SCC1=C(Cl)COB1 → SCC1=[BH-][O+]=CC1Cl: 58 ± 1, 48 ± 1
Oc1cs[nH]c1=S → Oc1c[sH+]nc1[S-]: 60 ± 1, 37 ± 1
CSC#CCN → CS[C]/C=C\N: 58 ± 1, 10 ± 1
CN(N)[PH]#[N+][S-] → CN(N)/P=[NH+]\[S-]: 27 ± 2, -16 ± 2
C=C1OC=NN1C → C=C1O[C]NN1C: 69 ± 1, 34 ± 1